Addition, calculated barrier and reaction energy (gas phase, no zero-point energy; relative to separate molecules; closed-shell steps only; ±0.8 kcal/mol)

(barrier, reaction energy; kcal/mol)
C/C=C1\NN1C.N=CCC1=CN1 | C[C@H](C1=NN1C)[C@]1(CC=N)CN1 | 16 | -65
NS/C(N)=C/O.OC#CS | NSC(N)(CO)C(O)=C=S | 17 | -35
N=C/C(N)=C\Cl.NC#C/N=C\O | N=C=C(/N=C\O)C(N)/C(N)=C\Cl | 18 | -31
BC#CC1CN1.C=C(O)C[SiH3] | B/C=C(/C/C(O)=C\[SiH3])C1CN1 | 19 | -29
CP1CC(=S)S1.O=C1[SiH2]C1F | CP1C=C(S[C@]2(O)[SiH2][C@H]2F)S1 | 20 | -17
O=C=C=C(S)S.OCN(F)Cl | O=C(C=C(S)S)OCN(F)Cl | 26 | -47
N/C=C/[S+]1[BH2-]C1.OCC1(S)C=C1 | N=CC(C1CC1(S)CO)[S+]1[BH2-]C1 | 29 | -52
CC(=S)N(C)C.OCOCSS | CN(C)C(C)(S)OCOCSS | 32 | 5
O=C(Cl)CF.O=CC(=S)CCl | O=CC(S)(CCl)O/C(Cl)=C/F | 35 | 11
O=C(F)c1nccs1.OC1C=C1CF | O[C@H]1/C(=C/F)[C@H]1[C@](O)(F)c1nccs1 | 37 | -20
C=C1NC1(C)Br.ON/C=C\Br | C[C@]1(Br)N=C1C[C@@H](Br)CNO | 38 | -32
OP1CCC1=S.S=C1CCP1 | OP1CCC1(S)P1CCC1=S | 38 | -28
C=CO/N=C/C.ONC(O)CF | C/C=N/O[C@H](C)ON[C@H](O)CF | 42 | -27
C=NOCC=S.S=C1C[C@H]2O[C@@H]12 | CN(OCC=S)SC1=C[C@H]2O[C@@H]12 | 42 | 13
N=C(O)CCS.NC(C=O)C=S | N=C(CCS)OSCC(N)C=O | 55 | -4